Isomers, calculated energies in kcal/mol (electronic energies, gas phase; best shapes found)

| isomer | energy |
|---|---|
| N=CC(C=O)C(=O)F | 0.0 |
| N=C/C=C/OC(=O)F | 0.2 ± 0.6 |
| O=C(F)OC1C=CN1 | 17.4 ± 0.6 |
| F[C@H]1O[C@@H]2C=N[C@@H]2O1 | 26.5 ± 0.6 |
| O=C(F)O[C@H]1[C@@H]2CN21 | 32.6 ± 0.6 |
| O=C(F)OC1=[NH+][CH-]C1 | 49.4 ± 0.6 |

---

| isomer | energy |
|---|---|
| Nc1ncccc1B(O)O | 0.0 |
| N=c1[nH]cccc1B(O)O | 6.6 ± 0.7 |
| N=C1N=CC=CC1B(O)O | 28.6 ± 0.7 |

---

| isomer | energy |
|---|---|
| C=C/C=C(/C)C(C)C(C)C | 0.0 |
| C/C=C(C)/C=C\CC(C)C | 2.0 ± 0.4 |
| CC/C=C\C(C)=C\C(C)C | 2.1 ± 0.4 |

---

| isomer | energy |
|---|---|
| OC1CCBO1 | 0.0 |
| O=CCCBO | 3.0 ± 0.4 |
| CCBOC=O | 3.6 ± 0.4 |

---

| isomer | energy |
|---|---|
| C#C/C(SC)=C(\C)N | 0.0 |
| C=C=C(SC)C(C)=N | 0.5 ± 0.6 |
| C=C=C(SC)C(=C)N | 5.2 ± 0.6 |
| C#C[C@]1(SC)C[C@@H]1N | 20.1 ± 0.6 |

---

| isomer | energy |
|---|---|
| CC(=O)Nc1cccn2nncc12 | 0.0 |
| CC(=O)Nc1cccnc1C=[N+]=[N-] | 11.8 ± 0.9 |
| CC(=O)/N=N\C=C1\N=CC=CC1=N | 57.3 ± 0.9 |

---

| isomer | energy |
|---|---|
| CC#CC1=NOS1 | 0.0 |
| CC#CC(=S)N=O | 3.4 ± 0.5 |
| C=C=C=C1NOS1 | 30.4 ± 0.5 |

---

| isomer | energy |
|---|---|
| CN(C)C(C)(C)CCC=O | 0.0 |
| CCCC(C)(C=O)N(C)C | 1.5 ± 0.7 |
| CN(C)C1(C)CCCOC1 | 2.3 ± 0.7 |
| C=CCC(C)(CO)N(C)C | 12.2 ± 0.7 |
| C=C(CCCOC)N(C)C | 18.1 ± 0.7 |

---

| isomer | energy |
|---|---|
| C#CCc1ncccc1CC(C)=O | 0.0 |
| CC1(O)C=C=Cc2ncccc2C1 | 3.2 ± 0.9 |
| C#CCC1=NC=C[C@H]2[C@H](C(C)=O)[C@@H]12 | 29.0 ± 0.9 |
| CC(=O)CC1=C[C@H]2C=N[C@@]13CC3=C2 | 47.7 ± 1.0 |

---

| isomer | energy |
|---|---|
| CCC(C)(C)C=P | 0.0 |
| C=C(C)C(P)CC | 1.2 ± 0.5 |
| CC(C)CCC=P | 1.4 ± 0.5 |
| CC1(C)CCC1P | 3.6 ± 0.5 |